Calculated reactions, lowest barriers found (gas phase, no zero-point energy; products apart; ±3 kJ/mol)

reaction, barrier, reaction energy (kJ/mol)
C=CC(C)(S[SiH3])C(C)=O -> C/C=C(\C)C(C)=O.[SiH2]=S | 143 | 44
C=CC(C)(S[SiH3])C(C)=O -> C[C@@H]1[C@]2(C)O[SiH2]S[C@]12C | 162 | -131
C=CC(C)(S[SiH3])C(C)=O -> C=C[C@@]1(C)S[SiH2]O[C@H]1C | 183 | -152
C=CC(C)(S[SiH3])C(C)=O -> C=C/C(C)=C(\C)[OH+][SiH2][S-] | 191 | 15
C=CC(C)(S[SiH3])C(C)=O -> C/C=C(\C)S[SiH3].C=C=O | 290 | 104
NC1=C(O)C(=O)N=CC1 -> NC1C=CN=C(O)C1=O | 211 | 50
NC1=C(O)C(=O)N=CC1 -> N=C1CC=NC(=O)C1O | 307 | 41
NC1=C(O)C(=O)N=CC1 -> C#N.C=C(N)C(O)=C=O | 314 | 235
NC1=C(O)C(=O)N=CC1 -> N=C1CCN=C(O)C1=O | 404 | 38
O[C@@H](S)[C@@H]1CNCS1 -> O.S=CC1CNCS1 | 182 | 49
O[C@@H](S)[C@@H]1CNCS1 -> C=NC[C@H](S)[C@@H](O)S | 223 | 68
O[C@@H](S)[C@@H]1CNCS1 -> C1CSCN1.OC=S | 330 | 48